Substituent effects on [R]C#C with cyanomethanide (hydrogen transfer between molecules), computed (electronic energies, gas phase; relative to the pair in contact; products in contact; lowest routes found; machine-learned potential)

R = benzyl: C#CCc1ccccc1.[CH2-]C#N → CC#N.[C-]#CCc1ccccc1

| R | barrier (eV) | reaction energy (eV) |
|---|---|---|
| H | 0.25 ± 0.02 | -0.16 ± 0.02 |
| aminomethyl | 0.25 ± 0.02 | -0.28 ± 0.02 |
| benzyl | 0.47 ± 0.04 | 0.05 ± 0.04 |
| vinyl | 0.22 ± 0.02 | -0.27 ± 0.02 |
| acetyl | 0.10 ± 0.02 | -0.53 ± 0.03 |
| methoxy | 0.48 ± 0.02 | 0.07 ± 0.02 |
| ethyl | 0.39 ± 0.02 | 0.02 ± 0.02 |
| 4-fluorophenyl | 0.20 ± 0.04 | -0.35 ± 0.04 |